Calculated reaction energies (gas phase, no zero-point energy; reactants and products apart; closed-shell steps only; ±0.7 kcal/mol)

reaction, reaction energy (kcal/mol)
C=CC(=C)C.C=CCCl>>CC1=CCCC(CCl)C1  -45.7
C=CC(=C)C.C=CCCl>>CC1=CCC(CCl)CC1  -45.7
C=CC(=C)C.C=CCCl>>C=C(C)C(C)C/C=C\Cl  -22.9
C=CC(=C)C.C=CCCl>>C=CC(C)(C)C/C=C/Cl  -21.1
C=CC(=C)C.C=CCCl>>C=C(C)C(C)C/C=C/Cl  -21.6
C=CC(=C)C.C=CCCl>>C/C=C(/C)CC/C=C/Cl  -22.2
C=C(O)C(C)(O)C(=C)C=N>>C[C@@]1(O)[C@@]2(O)CC[C@@]12C=N  14.1
C=C(O)C(C)(O)C(=C)C=N>>C[C@@]1(O)[C@]2(O)CC[C@]12C=N  19.9
C=C(O)C(C)(O)C(=C)C=N>>C=C(C=N)C(C)(O)C(C)=O  -7.3
C=C(O)C(C)(O)C(=C)C=N>>C=C(O)C(C)=O.C=CC=N  10.7
C1=CCC=C1.FC(F)(F)O/C=C/CCl>>FC(F)(F)OCC(CCl)C1C=CC=C1  -25.9
C1=CCC=C1.FC(F)(F)O/C=C/CCl>>FC(F)(F)O[C@@H](/C=C\Cl)[C@H]1C=CCC1  -21.9
C#C/C=C\CCl.O>>C=C(O)/C=C\CCl  -28.7
C#C/C=C\CCl.O>>C#CCC(O)CCl  -12.4
C#C/C=C\CCl.O>>C=C=CC(O)CCl  -12.8
C#C/C=C\CCl.O>>OC=C=CCCCl  -11.2
OCC/C(CO)=C(/Cl)NCF>>C=N/C(Cl)=C(/CO)CCO.F  11.7
OCC/C(CO)=C(/Cl)NCF>>C=[NH+][C-](Cl)/C(=C\CO)CO.F  40.4
OCC/C(CO)=C(/Cl)NCF>>OCCC(CO)/C(Cl)=N/CF  -5.7
OCC/C(CO)=C(/Cl)NCF>>C=C/C(CO)=C(/Cl)NCF.O  9.5
OCC/C(CO)=C(/Cl)NCF>>OCC[C@@]1([C@H](Cl)NCF)CO1  9.2
OCC/C(CO)=C(/Cl)NCF>>C/C(CO)=C(/Cl)NCF.C=O  19.7
C=P.CC(=O)N/C=C\CCl>>CPO/C(C)=N\C=C/CCl  -18.0